Isomers by computed energy, eV (electronic energies, gas phase; best shapes found; ±0.03 eV)

isomer,energy
CC1(C)CSNC12CC2,0.00
C=C/C=N\SCC(C)C,0.08
CC=C=NSCC(C)C,0.49
CC(C)CSN=C1CC1,0.96

isomer,energy
CC1(N)C=CCN1C=N,0.00
C=CCN(C=N)C(C)=N,0.38
CC(=N)/C=C\C/N=C/N,0.51
CC(=N)/C=C\CNC=N,0.53
C=C(N)/C=C\C/N=C/N,0.57
C[C@@]12N[C@@H]1CCN2C=N,0.58
CC1([NH3+])[C-]=CCN1C=N,2.61

isomer,energy
CC1(F)NN=C(F)O1,0.00
C/C(F)=[NH+]\N=C(/[O-])F,0.19
C/C(F)=[NH+]/N=C(\[O-])F,0.24

isomer,energy
CSC(=O)N(C)Cl,0.00
C=NC(O)(Cl)SC,0.02
CON(C)C(=S)Cl,1.42
C/N=C(\OCl)SC,1.53
CSC1(Cl)ON1C,1.79